Loss of ethylene: 10 computed examples (electronic energies, gas phase; products apart; closed-shell steps only; machine-learned potential)

reaction energy in kcal/mol
C/C=C(\CN)OCC → C=C.CCC(=O)CN: 5.9 ± 0.6
CCC1(C(C)=S)CCCC1 → C=C.CC(S)=C1CCCC1: 26.5 ± 0.7
CCNC(=N)C#CCl → C=C.N=C(N)C#CCl: 22.1 ± 0.6
CCC1(N)C(N)=CN1SOC → C=C.COSN1CC(N)=C1N: 33.6 ± 0.8
CCC(C=O)C1CC1 → C=C.O/C=C/C1CC1: 34.8 ± 0.3
CCC(C)/C(C#N)=C(\F)Cl → C/C=C(/C#N)C(F)Cl.C=C: 27.8 ± 0.7
CCC(CCl)/C(=C\F)CO → C=C.OC/C(=C/CCl)CF: 28.1 ± 0.7
CCC(P)(CO)C(=O)F → C=C.OC/C(P)=C(\O)F: 45.1 ± 0.6
C=C(C)C(C)COCC → C=C.C=C(C)C(C)CO: 17.8 ± 0.4
CCCC(N=O)C(C)C → C=C.CC(C)C(C)N=O: 24.8 ± 0.6